Addition: 15 computed examples (electronic energies, gas phase; relative to separate molecules; closed-shell steps only; machine-learned potential)

barrier, reaction energy in kcal/mol
N=C(Cl)CF.O=[N+]=C=C[O-] → O=NC(=C/[O-])/[NH+]=C(\Cl)CF: 13.9 ± 0.7, -9.0 ± 0.7
BC.O=S(=O)(Cl)CC(F)F → CBO[SH](=O)(Cl)CC(F)F: 17.3 ± 0.7, 3.4 ± 0.7
CCSC(=N)Cl.O=NC1CCC1 → CCSC(N)(Cl)ON=C1CCC1: 30.7 ± 0.8, -24.5 ± 0.8
CC(C)=NCN.NN1C/C1=C\P → C=C(C)N(CN)C1(CP)CN1N: 34.9 ± 0.8, -24.0 ± 0.8
CON1OP1C(=O)CCl.O=C1CSC1O → CON1OP1[C@](O)(CCl)OC1=CS[C@H]1O: 39.6 ± 1.1, 4.9 ± 1.1
CC#CCS(=O)(=O)Cl.c1ccoc1 → CC(=C=CS(=O)(=O)Cl)C1C=COC1: 41.4 ± 0.9, -6.1 ± 0.9
CC1C=CPC1.CO/N=C(\N)O → CON(C(=N)O)[C@H]1CPC[C@@H]1C: 42.0 ± 0.8, -8.7 ± 0.8
C#N.O=C(O)CS(=O)(=O)Cl → N=COS(=O)(Cl)=CC(=O)O: 47.6 ± 0.7, 33.7 ± 0.7
CN.CS(=O)(=O)Cl → CNS(C)(=O)(O)Cl: 48.4 ± 0.5, 38.8 ± 0.5
C1=CCC=C1.O=S(=O)(Cl)CO → O=S(=O)(Cl)COC1CC=CC1: 49.3 ± 0.8, -12.1 ± 0.8
C=CCS(=O)(=O)Cl.c1cc[nH]c1 → C=CCS(=O)(O)(Cl)C1C=CN=C1: 68.3 ± 1.1, 57.6 ± 0.9
O=S(=O)(Cl)CCl.Oc1ccccc1 → O=S(Cl)(=CCl)OC1CC=CC=C1O: 72.7 ± 0.9, 60.4 ± 0.9
CC(=O)CCS(=O)(=O)Cl.P → CC(=O)CC[SH](=O)(Cl)OP: 76.5 ± 0.7, 31.5 ± 0.7
C1=CCC=C1.O=S(=O)(Cl)CC1CCC1 → O=S(O)(Cl)(CC1CCC1)C1=CC=CC1: 82.8 ± 1.0, 29.4 ± 1.0
C=CC(=O)O.OC1CNSC1 → C[C@H](C(=O)O)[C@]1(O)CNSC1: 88.2 ± 0.8, -26.0 ± 0.8